Calculated reactions, lowest barriers found (gas phase, electronic energies; products apart; from a machine-learned potential)

{
  "reactant": "CC(=N)C(=O)C(F)CN",
  "reactions_kcal_mol": [
    {
      "product": "CC(=N)/C(O)=C(\\F)CN",
      "barrier": 52,
      "reaction_energy": 3,
      "error": 1
    },
    {
      "product": "CC(=N)[C@@]1(O)NC[C@@H]1F",
      "barrier": 52,
      "reaction_energy": 10,
      "error": 1
    },
    {
      "product": "N=C1C[C@@]1(O)[C@H](F)CN",
      "barrier": 69,
      "reaction_energy": 31,
      "error": 2
    },
    {
      "product": "CC=N.O=C1NCC1F",
      "barrier": 88,
      "reaction_energy": 17,
      "error": 1
    },
    {
      "product": "C/N=C/C(=O)C(F)CN",
      "barrier": 96,
      "reaction_energy": 9,
      "error": 3
    },
    {
      "product": "C.N#CC(=O)C(F)CN",
      "barrier": 102,
      "reaction_energy": 13,
      "error": 1,
      "type": "loss of methane"
    }
  ]
}
{
  "reactant": "CC/C(=C\\N(C)O)NC",
  "reactions_kcal_mol": [
    {
      "product": "CCC(O)(/C=N/C)NC",
      "barrier": 28,
      "reaction_energy": -41,
      "error": 1,
      "type": "[1,3] shift of a group"
    },
    {
      "product": "C=C(/C=N/C)NC.CO",
      "barrier": 79,
      "reaction_energy": -16,
      "error": 1,
      "type": "loss of methanol"
    }
  ]
}